Calculated barriers (gas phase, no zero-point energy; relative to separate molecules; ±0.5 kcal/mol)

Reactions of C#CC/C=C/CCl.[SiH4]

| product | barrier (kcal/mol) | kind |
|---|---|---|
| C=C([SiH3])C/C=C/CCl | 49.9 | addition |
| [SiH3]/C=C/C/C=C/CCl | 53.8 | addition |


Reactions of COC(=O)/C=C\CCl.[SiH4]

| product | barrier (kcal/mol) | kind |
|---|---|---|
| CO/C(=C/CCCl)O[SiH3] | 33.0 | addition |
| CO/C(O)=C/C([SiH3])CCl | 48.8 | addition |


Reactions of S/C=C\CCl.[SiH4]

| product | barrier (kcal/mol) | kind |
|---|---|---|
| [H][H].[SiH3]S/C=C\CCl | 50.1 |  |
| [SiH3]C(CS)CCl | 51.9 | addition |


Reactions of FC/C=C/CCl.[SiH4]

| product | barrier (kcal/mol) | kind |
|---|---|---|
| FCC([SiH3])CCCl | 51.6 | addition |
| FCCC([SiH3])CCl | 52.6 | addition |
| C/C=C/CCl.F[SiH3] | 58.1 |  |
| C/C=C/CF.[SiH3]Cl | 62.2 |  |